Computed reactions and their energies (gas phase, no zero-point energy; reactants and products apart; closed-shell steps only)

product, reaction energy (kcal/mol)

CC(=N)C1CCC1
C=C(N)C1CCC1	4.1 ± 0.5  ([1,3] hydrogen shift)
C=CCCC(C)=N	-3.1 ± 0.5
C=CC(C)C(C)=N	-3.6 ± 0.5
C.N#CC1CCC1	3.6 ± 0.5  (loss of methane)
C1CCC1.CC#N	7.7 ± 0.5

COc1ccc(CC=N)cc1.c1c[nH]cn1
CO[C@]12C=C[C@](CC=N)(C=C1)[C@@H]1NC=N[C@@H]12	22.2 ± 1.1  ([4+2] cycloaddition)